[1,5] shift of a group, calculated barrier and reaction energy (electronic energies, gas phase; closed-shell steps only)

barrier, reaction energy in kcal/mol
- NCSC1=CC=NC1Cl → NCSC1(Cl)C=CN=C1: 29.2 ± 0.6, 8.0 ± 0.6
- CO/C(=N/C(C)=N)C(C)=C=S → CN/C(C)=N\C(=C=C=S)OC: 79.5 ± 0.8, 8.6 ± 0.8
- CCCC1=CC(S)N=C1 → CCCc1ccn(S)c1: 39.3 ± 0.6, -1.4 ± 0.6
- C=C(C)/C(C)=N\P[SiH2]C → C[SiH2]C/C(C)=C(\C)N=P: 52.2 ± 0.7, 5.1 ± 0.6
- CN1C=C(F)C(=O)C1 → C/N=C/C(F)=C1\CO1: 62.6 ± 0.6, 47.2 ± 0.6
- CN1C=CC1=C=N → CC(=N)C1=CC=N1: 73.6 ± 2.1, 0.3 ± 0.5